Addition, calculated (gas phase, no zero-point energy; relative to separate molecules; closed-shell steps only; ±0.03 eV)

(reaction energy; eV)
C=C(C)/C=C/C.c1ccoc1>>CC=C=C(C)CC1CC=CO1  +0.29
CNC(N)=S.FC(F)C1=CN1>>C/N=C(/N)SC1(C(F)F)CN1  -2.28
C=C/C=C/C#N.N>>N#CC/C=C\CN  -0.32
C/C=C/C(=O)OC.P>>COC(=O)CC(C)P  -0.94
C=C(C)OC.CNC>>CNCC(C)(C)OC  -0.92
C=C/C=C/OC.CBC>>C=CCC(OC)B(C)C  -0.99
C=C(C)c1ccccc1.CS>>CSC1C=CC=CC1=C(C)C  +0.35
C=C(C)CC#N.NO>>CC(CC#N)CNO  -0.93
C=C(C)C=O.O=[N+]([O-])O>>CC(C=O)CO[N+](=O)[O-]  -0.48
C#CC/C=C/C=C.C#N>>C#CCC/C=C/CC#N  -1.16